Computed reactions and their energies (gas phase, electronic energies; reactants and products apart; machine-learned potential, ±3 kJ/mol)

reactant: C1SC1C[C:4]#[CH:3].NC1=[N:1][NH:2]1
product: NC1=[N:2][N:1]1[C:4](CC1CS1)=[CH2:3]
bonds: broken N2–H5; formed N1–C4, H5–C3
reaction energy: -149 kJ/mol

* * *

reactant: C([SiH2]O[CH2:1][SiH3:2])[NH2:3]
product: C([SiH2]O[CH3:1])[NH:3][SiH3:2]
bonds: broken C1–Si2, N3–H4; formed C1–H4, Si2–N3
reaction energy: -64 kJ/mol

reactant: NC[SiH2][O:2][CH2:1][SiH3:3]
product: NC[SiH2][O:2][SiH2:3][CH3:1]
bonds: broken C1–O2, Si3–H4; formed C1–H4, O2–Si3
reaction energy: -231 kJ/mol

reactant: [SiH3]CO[SiH2:1]C[NH2:2]
product: [H:3][H:4].[SiH3]CO[SiH:1]1C[NH:2]1
bonds: broken Si1–H3, N2–H4; formed Si1–N2, H3–H4
reaction energy: 142 kJ/mol

reactant: C(O[SiH2][CH2:2][NH2:3])[SiH3:1]
product: C(O[SiH2][CH3:2])[SiH2:1][NH2:3]
bonds: broken Si1–H4, C2–N3; formed Si1–N3, C2–H4
reaction energy: -147 kJ/mol

reactant: N[CH2:3][SiH2:1]OC[SiH3:2]
product: C1O[SiH2:1][SiH2:2]1.N[CH3:3]
bonds: broken Si1–C3, Si2–H4; formed Si1–Si2, C3–H4
reaction energy: 94 kJ/mol

* * *

reactant: Clc1ccc([SiH2][O:2][CH2:1][SH:3])cc1
product: Clc1ccc([SiH2][OH:2])cc1.[CH2:1]=[S:3]
bonds: broken C1–O2, S3–H4; formed O2–H4
reaction energy: 66 kJ/mol

reactant: Clc1cc[c:2]([SiH2]OC[SH:1])[cH:3]c1
product: ClC1=C[C@@H:3]2[S:1]CO[SiH2][C@H:2]2C=C1
bonds: broken S1–H4; formed S1–C3, C2–H4
reaction energy: 77 kJ/mol

reactant: Clc1cc[c:2]([SiH2]OC[SH:1])[cH:3]c1
product: ClC1=C[CH2:3][C:2]2(C=C1)[SiH2]OC[S:1]2
bonds: broken S1–H4; formed S1–C2, C3–H4
reaction energy: 75 kJ/mol

reactant: S[CH2:1]O[SiH2]c1ccc(Cl)[cH:3][cH:2]1
product: S[C@H:1]1O[SiH2]C2=CC=C(Cl)[CH2:3][C@H:2]21
bonds: broken C1–H4; formed C1–C2, C3–H4
reaction energy: 64 kJ/mol

* * *

reactant: CC(C)CO[SiH2:1]B(O)[OH:2]
product: CC(C)CO[SiH:1]1B(O)[O:2]1.[H:3][H:4]
bonds: broken Si1–H3, O2–H4; formed Si1–O2, H3–H4
reaction energy: 100 kJ/mol

reactant: C[CH:3](C)[CH2:1][O:2][SiH2]B(O)O
product: C[C:3](C)=[CH2:1].OB(O)[SiH2][OH:2]
bonds: broken C1–O2, C3–H4; formed O2–H4
reaction energy: 49 kJ/mol

reactant: CC(C)[CH2:1][O:2][SiH2:3]B(O)O
product: CC(C)[CH:1]=[O:2].OB(O)[SiH3:3]
bonds: broken C1–H4, O2–Si3; formed Si3–H4
reaction energy: 179 kJ/mol

reactant: CC(C)C[O:1][SiH2:2]B(O)O
product: CC(C)C[OH+:1][SiH:2]=[B-](O)O
bonds: broken Si2–H3; formed O1–H3
reaction energy: 207 kJ/mol

reactant: CC(C)[CH2:1][O:2][SiH2]B(O)[OH:3]
product: CC(C)[CH2:1][O:3]B(O)[SiH2][OH:2]
bonds: broken C1–O2, O3–H4; formed C1–O3, O2–H4
reaction energy: -2 kJ/mol

reactant: C[CH:3]([CH2:1][O:2][SiH2]B(O)O)[CH3:4]
product: C[CH:3]([CH2:1][CH3:4])[O:2][SiH2]B(O)O
bonds: broken C1–O2, C3–C4; formed C1–C4, O2–C3
reaction energy: -6 kJ/mol